Ring closure (ring of 6): 6 computed examples (electronic energies, gas phase; closed-shell steps only; ±3 kJ/mol)

(barrier, reaction energy; kJ/mol)
C=C(C)/C=N\C(=O)CF → CC1=CN=C(CF)OC1: 123, -12
CS(=O)c1ccc(OC(F)(F)F)cc1 → C[S+]1OC2(OC(F)(F)F)C=C[C-]1C=C2: 347, 316
CC(=O)Cc1cccc(S(C)=O)c1 → CC(=O)CC1=C[C-]2C=CC1O[S+]2C: 362, 323
CCc1cccc(S(C)=O)c1 → CCC1=C[C-]2C=CC1O[S+]2C: 363, 324
CS(=O)c1cccc(S)c1 → C[S+]1OC2C=C[C-]1C=C2S: 363, 320
COc1cccc(S(C)=O)c1 → COC1=C[C-]2C=CC1O[S+]2C: 366, 321